Computed reactions, easiest found (gas phase, no zero-point energy; products apart; ±0.7 kcal/mol)

Start: CN1C(=O)OC=CC1(C)C
→ CC(C)=CC=O.CN=C=O: barrier 53.8 kcal/mol, ΔE 22.3 kcal/mol
→ C=C(C)/C=C\O/C(O)=N/C: barrier 71.0 kcal/mol, ΔE 31.8 kcal/mol
→ CC(=O)N(C)/C(C)=C\C=O: barrier 85.6 kcal/mol, ΔE 10.3 kcal/mol
→ CC(C=O)C(C)(C)N=C=O: barrier 91.1 kcal/mol, ΔE -0.3 kcal/mol
→ C#CC(C)(C)NC.O=C=O: barrier 97.4 kcal/mol, ΔE 24.7 kcal/mol